Lowest calculated barriers found (gas phase, electronic energies; reactants and products apart; closed-shell steps only; from a machine-learned potential)

reaction, barrier, reaction energy (kcal/mol)
C=C(C)Oc1ccccc1.N -> CC(C)(N)Oc1ccccc1 | 59.5 ± 0.8 | -18.5 ± 0.8
C=C(C)C#CC.Nc1ccccc1 -> CC#C[C@@H](C)C[C@@H]1C=CC=CC1=N | 41.6 ± 0.9 | 5.3 ± 0.9
C#CC(=C)C.Nc1ccccc1 -> C#C[C@@]1(C)C[C@]2(N)C=C[C@H]1C=C2 | 37.9 ± 0.9 | 8.3 ± 0.8
C#CC(=C)C.Nc1ccccc1 -> C#CC(C)(C)C1C=CC=CC1=N | 41.9 ± 0.8 | 6.0 ± 0.8
C#CC(=C)C.Nc1ccccc1 -> CC1=C=C[C@@H]2C=CC=C(N)[C@@H]2C1 | 42.6 ± 0.9 | 14.8 ± 0.8
C#CC(=C)C.Nc1ccccc1 -> C#CC(C)(C)Nc1ccccc1 | 57.7 ± 0.8 | -14.0 ± 0.8
C=CC.Nc1ccccc1 -> C[C@@H]1C[C@@H]2C=C[C@H]1C(N)=C2 | 36.2 ± 0.7 | 1.4 ± 0.7
C=CC.Nc1ccccc1 -> C[C@@H]1C[C@@H]2C=C[C@H]1C=C2N | 36.2 ± 0.7 | 1.6 ± 0.7
C=CC.Nc1ccccc1 -> C[C@@H]1C[C@H]2C=C[C@@H]1C=C2N | 36.3 ± 0.7 | 1.3 ± 0.7
C=CC.Nc1ccccc1 -> C[C@@H]1C[C@]2(N)C=C[C@H]1C=C2 | 37.9 ± 0.7 | 5.3 ± 0.7
C=CC.Nc1ccccc1 -> CC(C)C1C=CC=CC1=N | 40.8 ± 0.7 | 2.0 ± 0.7
C=CC.Nc1ccccc1 -> CCCC1C=CC=CC1=N | 46.2 ± 0.7 | 3.6 ± 0.7
C=C(C)C(F)F.Nc1ccccc1 -> C[C@@]1(C(F)F)C[C@]2(N)C=C[C@H]1C=C2 | 38.2 ± 0.9 | 4.7 ± 0.9
C=C(C)C(F)F.Nc1ccccc1 -> CC(C)(C(F)F)C1C=CC=CC1=N | 41.9 ± 0.9 | 4.1 ± 0.9
C=C(C)C(F)F.Nc1ccccc1 -> CC(CC1C=CC=C(N)C1)=C(F)F | 58.0 ± 0.9 | 12.9 ± 0.9
C=C(C)C(F)F.Nc1ccccc1 -> CC(CC1C=CC(N)=CC1)=C(F)F | 59.2 ± 0.9 | 16.1 ± 0.9
C=C(C)N.Nc1ccccc1 -> C[C@@]1(N)C[C@@H]2C=C[C@H]1C(N)=C2 | 39.2 ± 0.8 | 5.9 ± 0.8
C=C(C)N.Nc1ccccc1 -> C[C@@]1(N)C[C@@H]2C=C[C@H]1C=C2N | 39.9 ± 0.9 | 6.0 ± 0.8
C=C(C)N.Nc1ccccc1 -> CC(=N)C[C@@H]1C=CC=C[C@H]1N | 52.0 ± 0.8 | 12.8 ± 0.8
C=C(C)N.Nc1ccccc1 -> C=C(C)NC1C=C(N)C=CC1 | 71.3 ± 0.8 | 14.4 ± 0.8
B.C#C/C=C\C -> BC(C)CC#C | -6.5 ± 0.4 | -28.4 ± 0.4
C=C(C)CO.FB(F)F -> CC(F)(CO)CB(F)F | 25.1 ± 0.6 | 13.1 ± 0.6
C=C(C)CO.FB(F)F -> CC(CO)(CF)B(F)F | 42.3 ± 0.6 | 20.3 ± 0.6
C=C(C)CO.FB(F)F -> C/C(=C\B(F)F)CO.F | 49.5 ± 0.6 | 27.2 ± 0.6
C=C(C)CO.FB(F)F -> C/C(=C/B(F)F)CO.F | 49.7 ± 0.6 | 28.2 ± 0.6
C=C(C)CO.FB(F)F -> C=C(CO)CB(F)F.F | 59.3 ± 0.6 | 31.1 ± 0.6
C=C(C)CO.FB(F)F -> C=C(C)C(O)B(F)F.F | 67.6 ± 0.6 | 33.7 ± 0.6